Lowest calculated barriers found (electronic energies, gas phase; reactants and products apart; closed-shell steps only)

{"reactant": "O=C=C(C=O)CCl", "reactions_kj_mol": [{"product": "O=C1OC=C1CCl", "barrier": 76, "reaction_energy": 65, "error": 2, "type": "ring closure (ring of 4)"}, {"product": "C=C(C=O)C(=O)Cl", "barrier": 154, "reaction_energy": -20, "error": 2, "type": "[1,3] shift of a group"}, {"product": "O=CC(C=O)=CCl", "barrier": 293, "reaction_energy": 30, "error": 2, "type": "[1,3] hydrogen shift"}, {"product": "O=C=C=COCCl", "barrier": 335, "reaction_energy": 115, "error": 2, "type": "[1,3] shift of a group"}]}

* * *

{"reactant": "C[SiH](S)N=O.O=CC(O)O", "reactions_kj_mol": [{"product": "C[Si](S)(N=O)OCC(O)O", "barrier": 105, "reaction_energy": -209, "error": 9, "type": "addition"}]}

* * *

{"reactant": "CNC(C)(N)C(C)C", "reactions_kj_mol": [{"product": "CC(=N)C(C)C.CN", "barrier": 224, "reaction_energy": 53, "error": 2, "type": "loss of methylamine"}, {"product": "C/N=C(\\C)C(C)C.N", "barrier": 243, "reaction_energy": 36, "error": 2, "type": "loss of ammonia"}, {"product": "C/N=C(/C)C(C)C.N", "barrier": 245, "reaction_energy": 42, "error": 2, "type": "loss of ammonia"}, {"product": "CNC(C)=C(C)C.N", "barrier": 279, "reaction_energy": 60, "error": 2, "type": "loss of ammonia"}, {"product": "C=C(NC)C(C)C.N", "barrier": 305, "reaction_energy": 49, "error": 2, "type": "loss of ammonia"}, {"product": "CCC.CNC(C)=N", "barrier": 349, "reaction_energy": 21, "error": 2}]}

* * *

{"reactant": "O=C1[C@@H]2O[C@@H]2NN1[SiH3]", "reactions_kj_mol": [{"product": "[O-]C1=N[NH+]=CC1O[SiH3]", "barrier": 155, "reaction_energy": -37, "error": 2}, {"product": "O=C1C(O)C=NN1[SiH3]", "barrier": 237, "reaction_energy": -94, "error": 2}, {"product": "O=C1CC(=O)N([SiH3])N1", "barrier": 256, "reaction_energy": -160, "error": 9}, {"product": "O=C[C@@H]1O[C@@H]1NN=[SiH2]", "barrier": 283, "reaction_energy": 214, "error": 3}, {"product": "OC1=C2OC2NN1[SiH3]", "barrier": 332, "reaction_energy": 255, "error": 3, "type": "[1,3] hydrogen shift"}, {"product": "O=C1CC2NN1[SiH2]O2", "barrier": 353, "reaction_energy": -184, "error": 3}]}

* * *

{"reactant": "C=NC(=C\\O)/C=C(/CO)N=C", "reactions_kj_mol": [{"product": "C=NC1=CC(CO)=NCC1O", "barrier": 93, "reaction_energy": -94, "error": 3, "type": "ring closure (ring of 6)"}, {"product": "C=NC(=C=C(C=O)NC)CO", "barrier": 295, "reaction_energy": 34, "error": 3}]}

* * *

{"reactant": "CC(O)(O)CCl.S=C1[C@H]2C[C@@H]12", "reactions_kj_mol": [{"product": "C[C@@](O)(CCl)O[C@]1(S)[C@@H]2C[C@@H]21", "barrier": 143, "reaction_energy": -28, "error": 3, "type": "addition"}]}

* * *

{"reactant": "COC1=C(C)C1.O=C1C(F)=C1Cl", "reactions_kj_mol": [{"product": "CO[C@@]12C[C@]1(C)OC1=C(Cl)[C@@]12F", "barrier": 92, "reaction_energy": -95, "error": 4, "type": "[4+2] cycloaddition"}, {"product": "COC1=C[C@@]1(C)OC1=C(Cl)[C@H]1F", "barrier": 101, "reaction_energy": -57, "error": 4, "type": "addition"}, {"product": "CO[C@@]12C[C@]1(C)[C@@]2(Cl)C(F)=C=O", "barrier": 116, "reaction_energy": -185, "error": 4}, {"product": "C=C1C[C@@]1(OC)[C@@]1(O)C(F)=C1Cl", "barrier": 167, "reaction_energy": -83, "error": 4, "type": "addition"}, {"product": "C=C1C[C@@]1(OC)[C@]1(O)C(F)=C1Cl", "barrier": 169, "reaction_energy": -82, "error": 4, "type": "addition"}]}

* * *

{"reactant": "C/C=C\\[C@@]1(N(C)O)C[C@@H]2C[C@@H]21", "reactions_kj_mol": [{"product": "C=N[C@]1(/C=C\\C)C[C@@H]2C[C@@H]21.O", "barrier": 253, "reaction_energy": -93, "error": 3, "type": "loss of water"}]}